Calculated reaction energies (electronic energies, gas phase; relative to separate molecules; from a machine-learned potential, ±4 kJ/mol)

C#[N+][O-].CC(C)/C=C/C#N
→ CC(C)/C=C/c1ncno1: energy change -228 kJ/mol
→ [CH]N1O[C@@H](C(C)C)[C@@H]1C#N: energy change 97 kJ/mol
→ CC(C)CC=C=NC#[N+][O-]: energy change 65 kJ/mol

CC(C)/C=C/C#N.c1ccoc1
→ CC(C)[C@@H]1[C@@H](C#N)[C@@H]2C=C[C@H]1O2: energy change -46 kJ/mol
→ CC(C)=C[C@@H](C#N)[C@@H]1C=COC1: energy change -25 kJ/mol
→ CC(C)[C@@H]1C=C=N[C@H]2C=CO[C@H]21: energy change 132 kJ/mol
→ CC(C)C(C=C=N)c1ccco1: energy change 7 kJ/mol
→ CC(C)C(C=C=N)c1ccoc1: energy change 14 kJ/mol

C=C(C)/C=C\C#N.c1ccoc1
→ CC1=C[C@@H](C#N)[C@@H]2OC=C[C@@H]2C1: energy change -103 kJ/mol
→ C=C(C)[C@@H](CC#N)[C@H]1C=C=CO1: energy change 214 kJ/mol

CS(=O)(=O)/C=C/C#N.c1ccoc1
→ CS1(=O)=CC(C#N)C2OC=CC2O1: energy change 99 kJ/mol
→ CS(=O)(O)=CC(C#N)c1ccco1: energy change 75 kJ/mol